Lowest calculated barriers found (gas phase, electronic energies; reactants and products apart; closed-shell steps only; machine-learned potential)

# C[Si]1(O)CC1=S.OC(=S)C1C=C1
1. C=C([S-])[Si](C)(O)/[S+]=C(\O)C1C=C1; activation energy -1.0 ± 0.8 kcal/mol   ΔE -35.9 ± 0.8 kcal/mol
2. C[Si@]1(O)C=C1SS[C@H](O)C1C=C1; activation energy 22.9 ± 0.8 kcal/mol   ΔE -20.9 ± 0.8 kcal/mol

# CN(C)CCC(=O)O
1. CN(C)CC=C(O)O; activation energy 48.0 ± 0.6 kcal/mol   ΔE 18.3 ± 0.6 kcal/mol
2. C=[N+](C)CCC([O-])O; activation energy 67.5 ± 0.6 kcal/mol   ΔE 64.5 ± 0.6 kcal/mol
3. CN(C)CC=C=O.O; activation energy 79.7 ± 0.6 kcal/mol   ΔE 37.3 ± 0.6 kcal/mol
4. CN1CCC(O)(O)C1; activation energy 83.6 ± 0.6 kcal/mol   ΔE 8.3 ± 0.6 kcal/mol
5. CN(C)CCO.[C-]#[O+]; activation energy 110.5 ± 0.6 kcal/mol   ΔE 25.3 ± 0.6 kcal/mol

# C=CSC(C)(N=O)OCC
1. CCO/C(C)=N/OCC=S; activation energy 21.0 ± 0.7 kcal/mol   ΔE -15.9 ± 0.7 kcal/mol
2. C=C(N=O)OCC.CC=S; activation energy 48.5 ± 0.7 kcal/mol   ΔE 18.4 ± 0.7 kcal/mol
3. C=CS/C(C)=N/O.CC=O; activation energy 49.8 ± 0.7 kcal/mol   ΔE -10.8 ± 0.7 kcal/mol
4. C=C.C=CSC(C)(O)N=O; activation energy 70.3 ± 0.7 kcal/mol   ΔE 15.2 ± 0.7 kcal/mol

# CC[C@H]1C[C@]1(C)CBr
1. CCC(C)/C(C)=C/Br; activation energy 75.8 ± 2.1 kcal/mol   ΔE -3.9 ± 0.6 kcal/mol

# O=C(O)C([SiH3])CC(F)(F)F
1. O/C(=C\CC(F)(F)F)O[SiH3]; activation energy 33.4 ± 0.7 kcal/mol   ΔE 2.1 ± 0.7 kcal/mol
2. O=C=CCC(F)(F)F.O[SiH3]; activation energy 44.6 ± 0.7 kcal/mol   ΔE 17.3 ± 0.7 kcal/mol
3. O.O=C=C([SiH3])CC(F)(F)F; activation energy 76.6 ± 0.7 kcal/mol   ΔE 30.5 ± 0.7 kcal/mol
4. FC(F)(F)CC[SiH3].O=C=O; activation energy 77.5 ± 0.7 kcal/mol   ΔE -5.6 ± 0.7 kcal/mol
5. F.O=C(O)C([SiH3])C=C(F)F; activation energy 79.0 ± 0.7 kcal/mol   ΔE 31.0 ± 0.7 kcal/mol
6. O[C@]1(F)OC(F)(F)C[C@@H]1[SiH3]; activation energy 92.0 ± 0.7 kcal/mol   ΔE 8.2 ± 0.7 kcal/mol

# C=C1C[C@H](O)OC[C@@H]1N(C)C
1. C=C(CC=O)C(CO)N(C)C; activation energy 49.1 ± 0.8 kcal/mol   ΔE 9.4 ± 0.8 kcal/mol